Computed reactions and their energies (gas phase, electronic energies; products apart; closed-shell steps only; machine-learned potential, ±0.7 kcal/mol)

N#CC[CH2:3]/N=C(/CO)[O:1][CH3:2]>>N#CC/[CH:3]=N/C(CO)=[O:1].[CH4:2]
broken O1-C2, C3-H4; formed C2-H4
energy change 0.7 kcal/mol

N#CC[CH2:3]/N=C(/CO)[O:1][CH3:2]>>N#CC/[CH:3]=N\C(CO)=[O:1].[CH4:2]
broken O1-C2, C3-H4; formed C2-H4
energy change 2.1 kcal/mol

CO/C(CO)=N\[CH2:1][CH2:2][C:3]#N>>CO/C(CO)=N\[CH:1]=[CH2:2].N#[CH:3]
broken C1-H4, C2-C3; formed C3-H4
energy change 27.8 kcal/mol

CO/[C:1](CC(C)(C)C)=N/[CH2:2][CH2:3]C#[N:4]>>CO[C:1](CC(C)(C)C)(N=[CH2:2])[N:4]=C=[CH2:3]
broken C2-C3; formed C1-N4
energy change 43.8 kcal/mol

Nc1ccc([CH2:3]/N=C(/CS)[O:1][CH3:2])cc1>>Nc1ccc(/[CH:3]=N/C(CS)=[O:1])cc1.[CH4:2]
broken O1-C2, C3-H4; formed C2-H4
energy change -10.1 kcal/mol